Calculated reactions, lowest barriers found (electronic energies, gas phase; reactants and products apart; closed-shell steps only)

From C=NC(N)=C=NC1(Cl)CC1

| product | barrier (kcal/mol) | reaction energy (kcal/mol) |
|---|---|---|
| NC1=NC/C1=N\C1(Cl)CC1 | 17.1 ± 0.7 | -20.9 ± 0.7 |
| C=NC(=N)/C=N/C1(Cl)CC1 | 43.6 ± 0.7 | -19.7 ± 0.7 |
| N/C1=N/CCC/C(Cl)=N\[C]1 | 63.2 ± 0.8 | -12.7 ± 0.7 |

From C=C1C(=C)C1C.CN(C)C1=CNS1

| product | barrier (kcal/mol) | reaction energy (kcal/mol) |
|---|---|---|
| C=C1[C@H](C)[C@H]1C[C@]1(N(C)C)C=NS1 | 27.3 ± 0.9 | -41.5 ± 0.9 |

From C[C@H]1CC(=N)[C@@](F)([C@@H](F)[SiH3])C1

| product | barrier (kcal/mol) | reaction energy (kcal/mol) |
|---|---|---|
| CC1CC(=N)/C(=C(\F)[SiH3])C1.F | 57.9 ± 0.8 | 8.2 ± 0.8 |
| C[C@@H]1C=C([C@@H](F)[SiH3])C(=N)C1.F | 60.7 ± 0.8 | 6.1 ± 0.8 |
| C[C@H]1C[C@@H]2N[SiH2][C@H](F)[C@@]2(F)C1 | 70.3 ± 0.8 | -23.2 ± 0.8 |
| C[C@@H](CC#N)C[C@H](F)[C@@H](F)[SiH3] | 93.8 ± 0.8 | -0.5 ± 0.8 |
| CC(C)C[C@@](F)(C#N)[C@@H](F)[SiH3] | 96.8 ± 0.8 | 5.3 ± 0.8 |

From N#C/C(=C\[O-])CC#CC(N)=[NH2+]

| product | barrier (kcal/mol) | reaction energy (kcal/mol) |
|---|---|---|
| N#CC(C=O)C=C=C=C(N)N | 39.3 ± 0.8 | -8.1 ± 0.8 |

From CC1(C)C=C(F)[C@H]2O[C@H]21

| product | barrier (kcal/mol) | reaction energy (kcal/mol) |
|---|---|---|
| CC(C)=C/C(F)=C\C=O | 41.3 ± 2.1 | -12.4 ± 0.6 |
| CC1(C)C=C(F)CC1=O | 50.3 ± 2.1 | -29.6 ± 0.6 |
| CC1(C)C=C(F)C(=O)C1 | 63.1 ± 2.1 | -29.9 ± 0.6 |

From FC1CCC1.O=C=NCBr

| product | barrier (kcal/mol) | reaction energy (kcal/mol) |
|---|---|---|
| O=C(NCBr)[C@@H]1C[C@@H](F)C1 | 66.5 ± 0.7 | -21.8 ± 0.7 |
| O=C=NC(Br)CCCCF | 80.7 ± 2.2 | -28.4 ± 0.7 |
| O/C(=N/CBr)C1(F)CCC1 | 81.8 ± 0.7 | -5.9 ± 0.7 |
| O=C(NCBr)[C@H]1CC[C@H]1F | 86.5 ± 0.7 | -21.8 ± 0.7 |
| F[C@H]1CC[C@H]1O/C=N/CBr | 93.7 ± 0.7 | 6.2 ± 0.7 |